Lowest calculated barriers found (gas phase, no zero-point energy; reactants and products apart; ±0.03 eV)

reaction, barrier, reaction energy (eV)
C=Cc1oc(=O)sc1C >> C=c1sc(=O)o/c1=C/C  1.82  +0.31
C=Cc1oc(=O)sc1C >> C=CC(=O)C(C)=S.[C-]#[O+]  2.41  +1.23
C=Cc1oc(=O)sc1C >> C=CC1=C(C)S1.O=C=O  2.88  +1.42
C=Cc1oc(=O)sc1C >> C=C[C@@]12C[C@@H]1SC(=O)O2  3.49  +0.87
C1=CCC=C1.FC/C=C/CCl >> FC[C@@H]1[C@@H](CCl)[C@H]2C=C[C@@H]1C2  0.89  -1.33